Computed reactions and barriers (gas phase, no zero-point energy; reactants and products apart; closed-shell steps only)

reactant: N=C1[C:3](N)=[C:4]1Br.SC(C=[CH2:1])=[CH2:2]
product: N=C1[C@:3]2(N)[CH2:2]C(S)=C[CH2:1][C@:4]12Br
bonds: formed C1–C4, C2–C3
barrier: 22 ± 1 kcal/mol
reaction energy: -46 ± 1 kcal/mol

reactant: N=C1[C:3](N)=[C:4]1Br.SC(C=[CH2:1])=[CH2:2]
product: N=C1[C@:3]2(N)[CH2:1]C=C(S)[CH2:2][C@:4]12Br
bonds: formed C1–C3, C2–C4
barrier: 23 ± 1 kcal/mol
reaction energy: -46 ± 1 kcal/mol

reactant: C=C[C:1](S)=[CH2:2].N[C:4]1=C(Br)C1=[NH:3]
product: C=C[C@:1]1(S)[CH2:2][C@:4]2(N)C(Br)=C2[NH:3]1
bonds: formed C1–N3, C2–C4
barrier: 30 ± 1 kcal/mol
reaction energy: 0 ± 1 kcal/mol

reactant: C=C(S)[CH:2]=[CH2:1].N=[C:3]1C(Br)=[C:4]1N
product: C=C(S)[C@@H:2]1[CH2:1][C@:4]1(N)C(Br)=[C:3]=N
bonds: broken C3–C4; formed C1–C4, C2–C4
barrier: 30 ± 1 kcal/mol
reaction energy: -30 ± 1 kcal/mol

reactant: C=C(S)[CH:2]=[CH2:1].N=C1C([NH2:3])=[C:4]1Br
product: C=C(S)[C@@H:2]([CH3:1])[C@@:4]1(Br)C(=N)C1=[NH:3]
bonds: broken N3–H5; formed C1–H5, C2–C4
barrier: 43 ± 1 kcal/mol
reaction energy: -15 ± 1 kcal/mol

reactant: C[C:2](Cl)(C=[CH2:1])[O:3][NH2:4]
product: C/[C:2](Cl)=C/[CH3:1].[O:3]=[NH:4]
bonds: broken C2–O3, N4–H5; formed C1–H5
barrier: 45 ± 1 kcal/mol
reaction energy: +24 ± 1 kcal/mol

reactant: C=C[C:1](C)([Cl:2])[O:3][NH2:4]
product: C=C[C:1](C)=[O:3].[Cl:2][NH2:4]
bonds: broken C1–Cl2, O3–N4; formed Cl2–N4
barrier: 63 ± 2 kcal/mol
reaction energy: -5 ± 1 kcal/mol

reactant: NOC(Cl)([CH:2]=[CH2:1])[CH3:3]
product: NO[C@]1(Cl)[C@@H:2]([CH3:1])[CH2:3]1
bonds: broken C3–H4; formed C1–H4, C2–C3
barrier: 83 ± 2 kcal/mol
reaction energy: +9 ± 1 kcal/mol

reactant: CC(C)(C)C[B:2]([CH3:1])[NH2:3]
product: CC(C)(C)C[B:2]=[NH:3].[CH4:1]
bonds: broken C1–B2, N3–H4; formed C1–H4
barrier: 81 ± 1 kcal/mol
reaction energy: +28 ± 1 kcal/mol

reactant: CC(C)(C)[CH2:3][B:2](N)[CH3:1]
product: CC(C)(C)[CH3:3].N[B:2]=[CH2:1]
bonds: broken C1–H4, B2–C3; formed C3–H4
barrier: 83 ± 1 kcal/mol
reaction energy: +50 ± 1 kcal/mol

reactant: CB(N)[CH2:1][C:2](C)(C)[CH3:3]
product: CB(N)[CH3:1].C[C:2](C)=[CH2:3]
bonds: broken C1–C2, C3–H4; formed C1–H4
barrier: 83 ± 2 kcal/mol
reaction energy: +19 ± 1 kcal/mol

reactant: CB(N)[CH2:1][C:2](C)(C)[CH3:3]
product: CB(N)[CH:1]=[C:2](C)C.[CH4:3]
bonds: broken C1–H4, C2–C3; formed C3–H4
barrier: 102 ± 1 kcal/mol
reaction energy: +16 ± 1 kcal/mol

reactant: C/C([O-])=[CH:1]/C(=O)CS(=O)(=O)[CH3:2]
product: CC(=O)[CH2:1]C(=O)CS(=O)([O-])=[CH2:2]
bonds: broken C2–H3; formed C1–H3
barrier: 41 ± 1 kcal/mol
reaction energy: +29 ± 1 kcal/mol

reactant: C/C([O-])=[CH:2]/C(=O)[CH2:1]S(C)(=O)=O
product: CC(=O)[CH2:2]C(=O)[CH:1]=S(C)(=O)[O-]
bonds: broken C1–H3; formed C2–H3
barrier: 68 ± 1 kcal/mol
reaction energy: +6 ± 1 kcal/mol

reactant: C/C([O-])=[CH:1]/C(=O)C[S:2](=O)(=O)[CH3:3]
product: CC(=O)[CH:1](C(=O)C[S:2](=O)[O-])[CH3:3]
bonds: broken S2–C3; formed C1–C3
barrier: 69 ± 1 kcal/mol
reaction energy: -7 ± 1 kcal/mol